Loss of carbon dioxide: 6 computed examples (gas phase, electronic energies; products apart; closed-shell steps only; machine-learned potential)

reaction energy, barrier in kcal/mol
CC(CC=O)C(=O)O → CCCC=O.O=C=O: -4.8 ± 0.3, 74.6 ± 0.3
O=C(O)OC(=O)N=S → O=C(O)N=S.O=C=O: -14.2 ± 2.1, 8.0 ± 2.1
CS(=O)(=O)CC(CC=O)CC(=O)O → CC(CC=O)CS(C)(=O)=O.O=C=O: -4.0 ± 0.9, 78.6 ± 0.9
CS(=O)(=O)C(CC=O)CCC(=O)O → CCC(CC=O)S(C)(=O)=O.O=C=O: -4.2 ± 0.9, 80.5 ± 0.9
O=CCCCCC(=O)O → CCCCC=O.O=C=O: -4.2 ± 0.4, 78.8 ± 0.4
CC(CO)COC=O → CC(C)CO.O=C=O: -18.9 ± 0.3, 84.6 ± 0.3